Lowest calculated barriers found (gas phase, no zero-point energy; products apart; closed-shell steps only; machine-learned potential, ±3 kJ/mol)

reactant: C=C(C)CC(=O)OCc1cccs1
product: C=C1COC(OCc2cccs2)C1
barrier: 411 kJ/mol
reaction energy: +82 kJ/mol

reactant: CC(N)N=C1CNNC1
product: C/C=N/C1=CNNC1.N
barrier: 174 kJ/mol
reaction energy: +58 kJ/mol

reactant: CC(N)N=C1CNNC1
product: CC(N)[N-]C1=CN[NH2+]C1
barrier: 281 kJ/mol
reaction energy: +223 kJ/mol

reactant: CC(N)N=C1CNNC1
product: CC(N)NC1=CNNC1
barrier: 309 kJ/mol
reaction energy: +11 kJ/mol

reactant: C=C/C(C)=C(/F)C=C
product: CC1=CCCC=C1F
barrier: 132 kJ/mol
reaction energy: -72 kJ/mol